Isomers by computed energy, kcal/mol (electronic energies, gas phase; best shapes found; machine-learned potential, ±0.6 kcal/mol)

isomer,energy
CC1(C)CPC(N)S1,0.0
CC(C)(S)C/P=C\N,11.1
CC(C)(S)C/P=C/N,13.8
CC(C)(S)CPC=N,16.4
CC(C)(CP)SC=N,18.6
CC(C)=CPC(N)S,19.0